Lowest calculated barriers found (gas phase, electronic energies; closed-shell steps only; machine-learned potential, ±0.6 kcal/mol)

reaction, reaction energy, barrier (kcal/mol)
CC1(C)CC=C(N)C1 -> CC1(C)CCC(=N)C1 | -2.3 | 71.0
CC1(C)CC=C(N)C1 -> CC(C)(C)CC#CN | 33.4 | 111.8